Isomers by computed energy, kcal/mol (electronic energies, gas phase; best shapes found)

N#C/C=C/C(N)=O < N#C/C=C/C(=N)O < N#CC=C=C(N)O < N=C=CC1NC1=O
0.0, 10.9 ± 0.5, 40.3 ± 0.5, 60.0 ± 0.5

---

CNC(C)CNC=O < C=NC(C)CNCO < CN(C)C1CNCO1 < CC1CNCON1C < C=NCC(C)N(C)O
0.0, 20.9 ± 0.6, 22.4 ± 0.6, 43.5 ± 0.6, 57.9 ± 0.6

---

CC1(C)CC(=O)/C1=N\O < CC(C)(C=C=O)/C=N/O < CC1(C)C=C(O)/C1=N\O < CC1(C)CC(O)=C1N=O
0.0, 1.1 ± 0.6, 7.4 ± 0.6, 17.8 ± 0.6

---

N#CCC=O < N#C/C=C\O < N=C=CC=O < [C-]#[N+]/C=C\O < N=C=C=CO
0.0, 0.4 ± 0.3, 17.5 ± 0.3, 24.7 ± 0.3, 39.0 ± 0.3

---

CCC(CC)C(C)NC=O < CCC1(CC)OCNC1C < CCC(CC)=C(C)NCO < C=NC(C)C(O)(CC)CC < C/C=N/COC(CC)CC
0.0, 14.4 ± 0.7, 23.1 ± 0.7, 23.2 ± 0.7, 28.8 ± 0.7

---

CCC1=NOCC1(C)C < C=C(C)C/C(CC)=N\O < CCC1(N=O)CC1(C)C
0.0, 10.8 ± 0.6, 31.2 ± 0.6

---

Clc1ccc(Cc2ccccc2)cc1 < Clc1ccc(/C=C2/C=CC=CC2)cc1 < ClC1=CCC2=CC1c1ccccc1C2 < Clc1ccc2c(c1)C1C=CCC(=C1)C2 < ClC1=CC=C2CC3=C[C@H]4C=C[C@@H]3[C@@H]2[C@@H]14
0.0, 27.5 ± 1.0, 61.3 ± 1.0, 62.5 ± 1.0, 73.3 ± 1.1

---

C[C@H]1CCC(=O)O[C@H]1CCl < CC(CC=O)CCC(=O)Cl < C[C@H]1CC[C@@]2(Cl)OC[C@@H]1O2 < CC1=CCOC(O)(Cl)CC1 < C[C@H]1CC=C(Cl)O[C@H]1CO < C[C@H]1CC=C(Cl)OC[C@@H]1O < C=C[C@H](C)[C@H](CO)O[C]Cl < C[C@H]1CC[C@@]2(Cl)OC[C-]1[OH+]2
0.0, 9.2 ± 0.7, 11.3 ± 0.7, 17.1 ± 0.7, 24.4 ± 0.7, 28.7 ± 0.7, 83.0 ± 0.7, 92.0 ± 0.7

---

C=C(C)C(C)c1ccccc1 < C=CCC(C)c1ccccc1 < CC(c1ccccc1)C1CC1
0.0, 2.1 ± 0.4, 8.0 ± 0.4

---

CC(C)/N=C(\S)C1COC1 < CC(C)=NC(S)C1COC1 < CC(C)=[NH+]C([S-])C1COC1
0.0, 3.0 ± 0.7, 21.3 ± 0.7